Isomers by computed energy, kcal/mol (electronic energies, gas phase; best shapes found; machine-learned potential, ±0.4 kcal/mol)

| isomer | energy |
|---|---|
| FC1CC=CO1 | 0.0 |
| C/C(F)=C\C=O | 2.1 |
| FC1C=CCO1 | 2.4 |
| FC1C=COC1 | 6.0 |
| O=C[C@H]1C[C@H]1F | 17.1 |
| FC1C[C]OC1 | 47.1 |

---

| isomer | energy |
|---|---|
| C/C=C(O)/C=C(/F)SN | 0.0 |
| C=C/C(O)=C/C(F)SN | 0.7 |
| C[C@H]1C(=O)[C@H]1[C@@H](F)SN | 16.4 |